Lowest calculated barriers found (gas phase, electronic energies; relative to separate molecules; products apart, ions in contact; closed-shell steps only; from a machine-learned potential)

{"reactant": "CC(=O)SC(=O)S/C(O)=C/O", "reactions_kj_mol": [{"product": "CC(=O)SC(O)=S.O=C=CO", "barrier": 153, "reaction_energy": 144, "error": 3}, {"product": "C=C=O.O/C=C(\\O)SC(O)=S", "barrier": 178, "reaction_energy": 155, "error": 3, "type": "loss of ketene"}, {"product": "C=C(O)SC(=O)S/C(O)=C/O", "barrier": 302, "reaction_energy": 67, "error": 3, "type": "[1,3] hydrogen shift"}]}


{"reactant": "Cc1nccc(B(O)O)n1", "reactions_kj_mol": [{"product": "C=C1N=CCC(B(O)O)=N1", "barrier": 321, "reaction_energy": 123, "error": 3, "type": "[1,5] hydrogen shift"}, {"product": "CC1=NC2(CC=N1)OB2O", "barrier": 356, "reaction_energy": 260, "error": 3}, {"product": "OB(O)C1=CC=NC2CN12", "barrier": 376, "reaction_energy": 205, "error": 9}]}


{"reactant": "COCN1C(C=O)C1(C)C", "reactions_kj_mol": [{"product": "COC[N+](/C=C/[O-])=C(C)C", "barrier": 139, "reaction_energy": 51, "error": 3, "type": "ring opening"}, {"product": "CO/C=N/C(C)(C)/C=C\\O", "barrier": 157, "reaction_energy": -65, "error": 3}, {"product": "COCNC(C)(C)C=C=O", "barrier": 264, "reaction_energy": -37, "error": 9}, {"product": "COC[NH+]1/C(=C/[O-])C1(C)C", "barrier": 273, "reaction_energy": 162, "error": 3, "type": "[1,2] hydrogen shift"}, {"product": "C=C(C)C(C=O)NCOC", "barrier": 286, "reaction_energy": -31, "error": 3}]}


{"reactant": "CC(=O)/[NH+]=C/CC#N", "reactions_kj_mol": [{"product": "CC(=[OH+])/N=C/CC#N", "barrier": 186, "reaction_energy": 48, "error": 2, "type": "[1,3] hydrogen shift"}, {"product": "CC1=[NH+]C2CC2=NO1", "barrier": 277, "reaction_energy": 264, "error": 2}, {"product": "CC(=O)N/C=C\\C#[NH+]", "barrier": 287, "reaction_energy": -4, "error": 3}, {"product": "C=C(O)/[NH+]=C/CC#N", "barrier": 323, "reaction_energy": 34, "error": 3, "type": "[1,3] hydrogen shift"}, {"product": "C.N#CC/C=N/C#[O+]", "barrier": 343, "reaction_energy": 178, "error": 2, "type": "loss of methane"}]}


{"reactant": "FCc1ncccn1", "reactions_kj_mol": [{"product": "F/C=C1\\N=CC=CN1", "barrier": 310, "reaction_energy": 113, "error": 2, "type": "[1,3] hydrogen shift"}, {"product": "FC=C1N=CCC=N1", "barrier": 323, "reaction_energy": 113, "error": 2, "type": "[1,5] hydrogen shift"}, {"product": "C=C1N=CC(F)C=N1", "barrier": 400, "reaction_energy": 113, "error": 3, "type": "[1,5] shift of a group"}, {"product": "[C-]#[N+]/C(CF)=N\\C=C", "barrier": 477, "reaction_energy": 208, "error": 3}]}


{"reactant": "N#CCc1ccnc(Cl)n1", "reactions_kj_mol": [{"product": "N#C/C=C1\\C=CN=C(Cl)N1", "barrier": 266, "reaction_energy": 44, "error": 3, "type": "[1,3] hydrogen shift"}]}


{"reactant": "S=C1CNCC1=S", "reactions_kj_mol": [{"product": "S=C1C=[NH+]C=C1[S-].[H][H]", "barrier": 252, "reaction_energy": 121, "error": 9, "type": "loss of hydrogen"}, {"product": "S=C1CN2CC12S", "barrier": 282, "reaction_energy": 111, "error": 2}]}


{"reactant": "C=C(CC)NS.CC1N=C1C=S", "reactions_kj_mol": [{"product": "CC/C(C[C@]1(C=S)N[C@H]1C)=N/S", "barrier": 91, "reaction_energy": -171, "error": 4, "type": "addition"}, {"product": "CC[C@](C)(NS)[C@@]1(C=S)N=C1C", "barrier": 154, "reaction_energy": -128, "error": 4, "type": "addition"}]}


{"reactant": "CN(C)N(CO)C[SiH3]", "reactions_kj_mol": [{"product": "C=NCO.CN(C)[SiH3]", "barrier": 185, "reaction_energy": -54, "error": 3}, {"product": "CN(C)N1CO[SiH2]C1.[H][H]", "barrier": 190, "reaction_energy": -31, "error": 2, "type": "loss of hydrogen"}, {"product": "CN(C)N(C)CO[SiH3]", "barrier": 209, "reaction_energy": -94, "error": 2}, {"product": "C[NH+](C)N([CH-]O)C[SiH3]", "barrier": 278, "reaction_energy": 276, "error": 2, "type": "[1,3] hydrogen shift"}, {"product": "C=NC.OCNC[SiH3]", "barrier": 295, "reaction_energy": -6, "error": 2}, {"product": "C=O.CN(C)NC[SiH3]", "barrier": 317, "reaction_energy": 83, "error": 2, "type": "loss of formaldehyde"}]}


{"reactant": "C=C(NCC)OCCO", "reactions_kj_mol": [{"product": "C=CO.CCNC(C)=O", "barrier": 189, "reaction_energy": -61, "error": 3}, {"product": "C=C.CC(=N)OCCO", "barrier": 222, "reaction_energy": 23, "error": 3, "type": "loss of ethylene"}, {"product": "CC/N=C(/C)OCCO", "barrier": 250, "reaction_energy": -37, "error": 3, "type": "[1,3] hydrogen shift"}, {"product": "C=C(NCC)OC.C=O", "barrier": 447, "reaction_energy": 81, "error": 3, "type": "loss of formaldehyde"}]}


{"reactant": "NCC1=CNO1.NNN1ONC1=O", "reactions_kj_mol": [{"product": "NCC1(OC2=NON2NN)CNO1", "barrier": 103, "reaction_energy": -61, "error": 4, "type": "addition"}]}


{"reactant": "CCC1(OC)COC1", "reactions_kj_mol": [{"product": "C=C(CC)OC.C=O", "barrier": 299, "reaction_energy": 19, "error": 1, "type": "retro-[2+2] cycloaddition"}, {"product": "CC=C1COC1.CO", "barrier": 311, "reaction_energy": 85, "error": 1, "type": "loss of methanol"}, {"product": "CCC1=COC1.CO", "barrier": 330, "reaction_energy": 92, "error": 1, "type": "loss of methanol"}, {"product": "COC1(CO)CCC1", "barrier": 389, "reaction_energy": -35, "error": 8}]}